Loss of carbon monoxide, calculated (gas phase, electronic energies; relative to separate molecules; closed-shell steps only; machine-learned potential)

barrier in kcal/mol
- O=C=C(Br)OP.O=CC1OO1 → O=C(Br)OP.O=CC=O.[C-]#[O+]: 4.6 ± 0.8
- COC(=O)[SiH](O)P → CO[SiH](O)P.[C-]#[O+]: 31.4 ± 0.5
- O=C(Cl)C1(Cl)CO1 → O=C(Cl)CCl.[C-]#[O+]: 42.4 ± 0.5
- O=C(Br)SSC1CN1 → BrSSC1CN1.[C-]#[O+]: 52.6 ± 2.1
- O=C1CCCC(F)(Cl)C1=O → O=C1CCCC1(F)Cl.[C-]#[O+]: 54.9 ± 0.7
- N#CCSC=O → N#CCS.[C-]#[O+]: 59.7 ± 0.4
- CP1CC1C=O.CSCC(=O)O → CP1CC1.CSCC(=O)O.[C-]#[O+]: 61.5 ± 0.9
- O=C/C(CCF)=N/O → ON[C]CCF.[C-]#[O+]: 70.7 ± 0.7
- CC(P)OC=O → CC(O)P.[C-]#[O+]: 71.0 ± 0.4
- C/C(C=O)=N\O → C[C]NO.[C-]#[O+]: 71.6 ± 0.5
- CCCC(C)(C)C(=O)OC → CCCC(C)(C)OC.[C-]#[O+]: 102.7 ± 0.4